Calculated barriers (gas phase, electronic energies; closed-shell steps only)

reactant: C#CC1=C[C@@H]2CC[C@H]1C2
product: C#C[C@]12C=CCC[C@H]1C2
barrier: 59 ± 2 kcal/mol

reactant: C#CC1=C[C@@H]2CC[C@H]1C2
product: C1=CCCC2CC=CC=12
barrier: 66 ± 2 kcal/mol

reactant: C#CC1=C[C@@H]2CC[C@H]1C2
product: C#C[C@H]1C=CC[C@@H]1C=C
barrier: 75 ± 1 kcal/mol

reactant: C#CC1=C[C@@H]2CC[C@H]1C2
product: C=C=C1[C@H]2C[C@@H]3[C@H](C2)[C@H]13
barrier: 84 ± 1 kcal/mol

reactant: C#CC1=C[C@@H]2CC[C@H]1C2
product: C#C[C@@]12C[C@H]3C[C@@H]1[C@@H]2C3
barrier: 89 ± 2 kcal/mol

reactant: C#CC1=C[C@@H]2CC[C@H]1C2
product: C#C[C@H]1[C@H]2CC[C@@H]3[C@H]2[C@H]13
barrier: 93 ± 2 kcal/mol

reactant: C#CC1=C[C@@H]2CC[C@H]1C2
product: C#CC1=C=CCC1CC
barrier: 113 ± 2 kcal/mol

---

reactant: FCC1=C[C@@H]2CC[C@H]1C2
product: C=C.FCC1=CCC=C1
barrier: 48 ± 1 kcal/mol

reactant: FCC1=C[C@@H]2CC[C@H]1C2
product: C=C[C@H]1CC=C[C@@H]1CF
barrier: 77 ± 1 kcal/mol

---

reactant: [SiH3]C1=C[C@@H]2CC[C@H]1C2
product: C=C.[SiH3]C1=CCC=C1
barrier: 49 ± 1 kcal/mol

reactant: [SiH3]C1=C[C@@H]2CC[C@H]1C2
product: C=C[C@H]1CC=C[C@@H]1[SiH3]
barrier: 73 ± 1 kcal/mol